Lowest calculated barriers found (gas phase, electronic energies; products apart; machine-learned potential)

Reactions of CCN(C)N(C)C#N

| product | barrier (kJ/mol) | reaction energy (kJ/mol) | kind |
|---|---|---|---|
| C/C=N/C.CN=C=N | 178 ± 2 | -14 ± 2 |  |
| C=NCC.CN=C=N | 182 ± 2 | +3 ± 2 |  |
| C=NC#N.CCNC | 280 ± 2 | +10 ± 2 |  |

Reactions of CCC12C=C(O)C=C=C1S2

| product | barrier (kJ/mol) | reaction energy (kJ/mol) | kind |
|---|---|---|---|
| CCC1=CC(=[OH+])C=C=C1[S-] | 10 ± 3 | -64 ± 9 | ring opening |
| CCC1=CC(O)=CC#CS1 | 76 ± 3 | -13 ± 3 | ring opening |
| CCC12CC(=O)C=C=C1S2 | 239 ± 3 | -20 ± 3 | [1,3] hydrogen shift |